C=NCC(C)=O with 7 partners: lowest calculated barriers found (gas phase, electronic energies; relative to separate molecules; closed-shell steps only; machine-learned potential, ±0.03 eV)

- trimethylamine → C=NCC(C)(O)CN(C)C (barrier 3.18 eV, reaction energy -0.60 eV)
- cyclopentadiene → CC(=O)CN1C[C@H]2C=C[C@@H]1C2 (barrier 1.01 eV, reaction energy -0.80 eV)
- formonitrile oxide → CC(=O)CN1C=NOC1 (barrier 0.53 eV, reaction energy -1.74 eV)
- vinyl alcohol → C=NCC(C)(O)CC=O (barrier 0.68 eV, reaction energy -1.01 eV)
- hydroxyborane → CC(=O)CN(C)BO (barrier 0.53 eV, reaction energy -2.38 eV)
- ethanol → CCN(CO)CC(C)=O (barrier 4.20 eV, reaction energy -0.81 eV)
- methyl vinyl ether → COC(C)C/N=C/C(C)=O (barrier 1.36 eV, reaction energy -1.20 eV)